Loss of ketene: 4 computed examples (electronic energies, gas phase; products apart; closed-shell steps only; from a machine-learned potential)

reaction energy, barrier in kcal/mol
C#COC(Cl)NN | C=C=O.N/N=C\Cl | -28.3 ± 0.5 | 18.9 ± 0.5
C#CO/C(C)=C(/C=C)C(=C)F | C=C=C(C=C)C(=C)F.C=C=O | -4.5 ± 0.8 | 46.1 ± 0.8
C=COC(C)(N)C(C)=O | C/C(N)=C(\C)O.C=C=O | 16.5 ± 0.6 | 52.5 ± 0.6
C#CC(C)C(C)=O | C=C=CC.C=C=O | 26.7 ± 0.3 | 69.2 ± 0.3